Computed reactant, transition state and product (gas phase, electronic energies; ±0.018 eV)

CCOCBO → OB1CCOC1.[H][H] (loss of hydrogen)

Start (Å)
C 0.918 -0.927 -1.096
C -0.381 -0.262 -1.519
O -1.329 -0.139 -0.481
C -0.919 0.764 0.540
B 0.011 0.155 1.656
O 0.740 1.029 2.392
H 0.724 -1.901 -0.651
H 1.470 -0.318 -0.380
H 1.561 -1.062 -1.966
H -0.169 0.728 -1.942
H -0.869 -0.857 -2.288
H -0.482 1.670 0.100
H -1.840 1.090 1.036
H 0.045 -1.014 1.898
H 1.235 0.607 3.096

Saddle point (Å), 2.12 eV above the start
C 0.731 -0.692 -0.646
C -0.333 0.065 -1.447
O -1.533 0.004 -0.719
C -1.227 0.421 0.620
B 0.298 0.039 0.928
O 1.170 1.066 1.341
H 0.621 -1.763 -0.840
H 0.668 -1.170 0.763
H 1.753 -0.398 -0.876
H -0.008 1.103 -1.581
H -0.516 -0.377 -2.425
H -1.318 1.510 0.702
H -1.975 -0.028 1.270
H 0.327 -0.999 1.738
H 2.054 0.779 1.565

Product (Å), +0.39 eV from the start
C 0.824 -0.099 -0.964
C -0.395 0.337 -1.782
O -1.534 0.232 -0.933
C -1.159 0.700 0.370
B 0.373 0.344 0.480
O 1.094 0.432 1.620
H 0.924 -1.188 -0.993
H 0.396 -2.778 2.818
H 1.761 0.328 -1.320
H -0.272 1.376 -2.112
H -0.593 -0.281 -2.655
H -1.322 1.784 0.449
H -1.807 0.221 1.103
H 0.410 -2.036 2.809
H 2.014 0.193 1.505

Bond lengths, start to saddle to product (Å; atoms in order): C1–H8 1.09, 1.49, 4.65; B5–H14 1.19, 1.32, 3.33; C1–B5 3.09, 1.79, 1.58; H8–H14 2.78, 1.05, 0.74